Lowest calculated barriers found (gas phase, electronic energies; reactants and products apart; from a machine-learned potential)

reactant: C=CC(=C)C.COC(=O)C=O
product: C=CC(=C)CC(O)C(=O)OC
reaction energy: -0.90 ± 0.02 eV
barrier: 0.94 ± 0.02 eV

reactant: C=CC(=C)C.COC(=O)C=O
product: COC1(C=O)CC(C)=CCO1
reaction energy: -0.52 ± 0.02 eV
barrier: 1.40 ± 0.02 eV

reactant: C=CC(=C)C.COC(=O)C=O
product: C=C=C(C)CC(O)C(=O)OC
reaction energy: -0.36 ± 0.02 eV
barrier: 1.47 ± 0.02 eV

reactant: C=CC(=C)C.COC(=O)C=O
product: C=C=C(C)CC(O)(C=O)OC
reaction energy: 0.44 ± 0.02 eV
barrier: 1.99 ± 0.02 eV

reactant: C=CC(=C)C.COC(=O)C=O
product: CC(C)=CCCOC(=O)C=O
reaction energy: -1.04 ± 0.02 eV
barrier: 2.47 ± 0.09 eV

reactant: C=CC(=C)C.COC(=O)C=O
product: C/C=C(/C)CCOC(=O)C=O
reaction energy: -1.01 ± 0.02 eV
barrier: 2.55 ± 0.09 eV

reactant: C#[N+][O-].CS(=O)(=O)C=O
product: CS(=O)O/C=N\OC=O
reaction energy: -1.56 ± 0.03 eV
barrier: 0.98 ± 0.03 eV

reactant: C#[N+][O-].CS(=O)(=O)C=O
product: C#N.O=CS(=O)(=O)CO
reaction energy: -1.92 ± 0.03 eV
barrier: 3.03 ± 0.03 eV

reactant: CP(C)c1ccco1.c1c[nH]cn1
product: CP(C)[C@@]12C=C[C@@H](O1)[C@@H]1N=CN[C@@H]12
reaction energy: 0.32 ± 0.04 eV
barrier: 1.46 ± 0.04 eV

reactant: CP(C)c1ccco1.c1c[nH]cn1
product: CP(C)[C@@]12OC=C[C@@H]1[C@@H]1N=C[C@H]2N1
reaction energy: 0.54 ± 0.04 eV
barrier: 1.57 ± 0.04 eV

reactant: CP(C)c1ccco1.c1c[nH]cn1
product: CP(C)C1=C[C@@H]([C@H]2C=NC=N2)CO1
reaction energy: 0.39 ± 0.04 eV
barrier: 2.10 ± 0.04 eV

reactant: CP(C)c1ccco1.c1c[nH]cn1
product: CP(C)C1(c2cnc[nH]2)C=CCO1
reaction energy: -0.21 ± 0.04 eV
barrier: 2.37 ± 0.04 eV

reactant: CP(C)c1ccco1.c1c[nH]cn1
product: CP(C)c1occc1C1C=NCN1
reaction energy: 0.17 ± 0.04 eV
barrier: 2.67 ± 0.04 eV

reactant: CP(C)c1ccco1.c1c[nH]cn1
product: CP(CC1C=NCN1)c1ccco1
reaction energy: 0.26 ± 0.04 eV
barrier: 3.07 ± 0.04 eV

reactant: CP(C)c1ccco1.c1c[nH]cn1
product: CP(C)[C@@]1([C@@H]2CN=CN2)C=C=CO1
reaction energy: 2.84 ± 0.04 eV
barrier: 4.08 ± 0.04 eV

reactant: COC(=O)c1ccco1.O
product: COC(O)(O)c1ccco1
reaction energy: 0.30 ± 0.02 eV
barrier: 1.92 ± 0.02 eV

reactant: COC(=O)c1ccco1.O
product: COC(=O)[C@@H]1OC=C[C@H]1O
reaction energy: 0.32 ± 0.02 eV
barrier: 2.78 ± 0.02 eV

reactant: COC(=O)c1ccco1.O
product: COC(=O)C1(O)CC=CO1
reaction energy: -0.02 ± 0.02 eV
barrier: 2.81 ± 0.02 eV

reactant: C/C(C(=S)S)=C(\N)CS
product: CC(=C(S)S)/C(N)=C\S
reaction energy: 0.50 ± 0.03 eV
barrier: 1.18 ± 0.03 eV

reactant: C/C(C(=S)S)=C(\N)CS
product: C=C(N)/C(C)=C(\S)SS
reaction energy: 0.36 ± 0.03 eV
barrier: 2.52 ± 0.03 eV

reactant: C/C(C(=S)S)=C(\N)CS
product: CC(C(=N)CS)=C(S)S
reaction energy: 0.51 ± 0.03 eV
barrier: 3.29 ± 0.03 eV

reactant: CC(N)CCC=O
product: C[C@@H]1CC[C@@H](O)N1
reaction energy: -0.28 ± 0.02 eV
barrier: 1.42 ± 0.02 eV

reactant: CC(N)CCC=O
product: CC(N)C/C=C/O
reaction energy: 0.36 ± 0.02 eV
barrier: 3.08 ± 0.02 eV

reactant: CC(N)CCC=O
product: C=CCCC=O.N
reaction energy: 0.74 ± 0.02 eV
barrier: 3.12 ± 0.02 eV

reactant: CC(N)CCC=O
product: C=CC(C)N.C=O
reaction energy: 1.37 ± 0.02 eV
barrier: 3.38 ± 0.02 eV

reactant: CC(N)CCC=O
product: N[C@@H]1CC[C@H](O)C1
reaction energy: -0.21 ± 0.02 eV
barrier: 3.50 ± 0.02 eV

reactant: CC(N)CCC=O
product: C.N=CCCC=O
reaction energy: 0.64 ± 0.02 eV
barrier: 3.65 ± 0.09 eV

reactant: CC(N)CCC=O
product: CC=N.CCC=O
reaction energy: 0.75 ± 0.02 eV
barrier: 4.49 ± 0.02 eV